Calculated reactions (gas phase, no zero-point energy; reactants and products apart; closed-shell steps only; from a machine-learned potential)

N#CC(=O)C(N=C1[CH2:2][CH2:3]1)=[O:1]>>N#CC(=O)C1=NC(=[CH2:3])[CH2:2][O:1]1
broken C2–C3; formed O1–C2
barrier 107 ± 3 kJ/mol; ΔE -111 ± 3 kJ/mol

O=[C:2](C#[N:1])[C:3](=O)N=[C:4]1CC1>>O=[C:2]=C=[N:1][C:4]1(N=[C:3]=O)CC1
broken C2–C3; formed N1–C4
barrier 120 ± 3 kJ/mol; ΔE +36 ± 3 kJ/mol

N#C[C:1](=O)[C:2](=O)N=C1[CH2:3][CH2:4]1>>N#C[C:1](=O)[CH2:4]C(N=[C:2]=O)=[CH2:3]
broken C1–C2, C3–C4; formed C1–C4
barrier 174 ± 9 kJ/mol; ΔE -168 ± 3 kJ/mol

C/C(=[C:1](/C)F)[SH:2].N#C[C-:3]1[S+:4]2O[C:5]12F>>CC([C@:1](C)(F)[C@@:5]1(F)O[S:4][C@@H:3]1C#N)=[S:2]
broken S2–H6, S4–C5; formed C1–C5, H6–C3
barrier 104 ± 4 kJ/mol; ΔE -123 ± 4 kJ/mol

C/C(=[C:1](/C)F)[SH:2].FC12O[S+]1[C-]2[C:4]#[N:3]>>CC([C:1](C)(F)/[N:3]=[CH:4]/[C-]1[S+]2OC12F)=[S:2]
broken S2–H5; formed C1–N3, H5–C4
barrier 127 ± 4 kJ/mol; ΔE -57 ± 4 kJ/mol

C/[C:1](F)=C(\S)[CH3:2].N#C[C-:3]1[S+:4]2O[C:5]12F>>C[C@:1](F)(C(S)=[CH2:2])[C@:3]1(C#N)[S:4]O[C@H:5]1F
broken C2–H6, S4–C5; formed C1–C3, H6–C5
barrier 158 ± 4 kJ/mol; ΔE -93 ± 4 kJ/mol

C/[C:2](S)=C(\F)[CH3:1].FC12O[S+]1[C-]2[C:4]#[N:3]>>C[C:2](S)(C(F)=[CH2:1])[C:4]([C-]1[S+]2OC12F)=[NH:3]
broken C1–H5; formed C2–C4, H5–N3
barrier 163 ± 4 kJ/mol; ΔE -34 ± 4 kJ/mol

c1cc[cH:3]c(C[C+]2CC[CH2:1][CH2:2]2)c1>>C1=C[CH:3]2C(=C[CH+]1)CC(CC[CH3:1])=[CH:2]2
broken C1–C2, C2–H4; formed C1–H4, C2–C3
barrier 432 ± 2 kJ/mol; ΔE +59 ± 2 kJ/mol

c1c(C[C+:2]2CCC[CH2:1]2)[cH:5]c[cH:4][cH:3]1>>C1=C2C[C@@:2]34CCC[C@@H:1]3[C@@H:3]1[CH2:4][CH+][C@@H:5]24
broken C1–H6; formed C1–C3, C2–C5, C4–H6
barrier 466 ± 2 kJ/mol; ΔE +288 ± 2 kJ/mol

CC[CH:1](C[NH2:2])NCC(=O)O>>CC[C-:1](C[NH3+:2])NCC(=O)O
broken C1–H3; formed N2–H3
barrier 297 ± 3 kJ/mol; ΔE +256 ± 3 kJ/mol

CC[CH:1]([CH2:2]N)[NH:3]CC(=O)O>>CC/[CH:1]=[CH:2]\N.O=C(O)C[NH2:3]
broken C1–N3, C2–H4; formed N3–H4
barrier 310 ± 3 kJ/mol; ΔE +58 ± 3 kJ/mol

C[CH2:1][CH:2](CN)[NH:3]CC(=O)O>>C[CH3:1].NC/[CH:2]=[N:3]\CC(=O)O
broken C1–C2, N3–H4; formed C1–H4
barrier 434 ± 3 kJ/mol; ΔE +83 ± 3 kJ/mol

CC[CH:1](NCC(=O)O)[CH2:2][NH2:3]>>CC[CH2:1]NCC(=O)O.[CH2:2]=[NH:3]
broken C1–C2, N3–H4; formed C1–H4
barrier 440 ± 3 kJ/mol; ΔE +100 ± 3 kJ/mol

NC[CH:3]([CH2:2][CH3:1])[NH:4]CC(=O)O>>NC[CH:3]([CH3:1])[CH2:2][NH:4]CC(=O)O
broken C1–C2, C3–N4; formed C1–C3, C2–N4
barrier 488 ± 3 kJ/mol; ΔE +7 ± 3 kJ/mol